Loss of hydrogen cyanide, calculated barrier (electronic energies, gas phase; closed-shell steps only; machine-learned potential)

barrier in kJ/mol
C=C(C)/C=C(/O)OC=N | C#N.C=C(C)CC(=O)O | 148 ± 3
CC(C)(C)CCC#N | C#N.C=CC(C)(C)C | 419 ± 2
N#CC([SiH3])Cc1ccc(F)cc1 | C#N.Fc1ccc(/C=C/[SiH3])cc1 | 365 ± 9
CC(F)C#N | C#N.C=CF | 394 ± 8
C=NSC(=O)N=C | C#N.C=NC(O)=S | 189 ± 2
N#CC(CCO)Cc1cccs1 | C#N.OCC/C=C/c1cccs1 | 360 ± 9
CC(C)CCC#N | C#N.C=CC(C)C | 423 ± 2
C=C(C)CCC#N | C#N.C=CC(=C)C | 367 ± 9
CP(C)CCC#N | C#N.C=CP(C)C | 421 ± 2
CC(C)C(C#N)CC(F)(F)F | C#N.CC(C)=CCC(F)(F)F | 415 ± 3
C/C=C1/OCC(Cl)(C=N)CS1 | C#N.C/C=C1/OCC(Cl)CS1 | 424 ± 3
CC#CC(C)C#N | C#N.C=C=C=CC | 335 ± 2